Calculated start, saddle point and product (gas phase, no zero-point energy; ±0.03 eV)

Cc1cccc(F)c1 → FC1=C[C@@H]2C[C@@H]2C=C1

15
reactant, positions in Å
C 0.101 1.217 -0.172
C -0.845 1.148 -1.188
C -1.430 -0.067 -1.530
C -1.036 -1.191 -0.829
C -0.097 -1.148 0.185
C 0.487 0.071 0.524
C 1.533 0.138 1.600
F -1.590 -2.375 -1.141
H 0.544 2.170 0.086
H -1.135 2.044 -1.717
H -2.170 -0.149 -2.310
H 0.168 -2.061 0.701
H 1.380 -0.636 2.348
H 2.529 -0.002 1.177
H 1.520 1.106 2.097

15
transition state, 3.80 eV above the reactant
C 0.038 1.227 0.055
C 1.080 1.053 0.919
C 1.537 -0.230 1.280
C 0.874 -1.334 0.728
C -0.172 -1.241 -0.135
C -0.628 0.083 -0.609
C -2.026 0.233 -1.095
F 1.296 -2.556 1.101
H -0.294 2.223 -0.207
H 1.563 1.921 1.347
H 2.363 -0.380 1.957
H -0.643 -2.139 -0.507
H -2.334 1.213 -1.434
H -0.235 0.145 -1.667
H -2.483 -0.620 -1.576

15
product, 1.66 eV relative to the reactant
C -0.087 1.191 -0.220
C 0.681 0.887 0.993
C 0.976 -0.377 1.350
C 0.686 -1.464 0.446
C 0.137 -1.309 -0.764
C -0.385 0.005 -1.167
C -1.482 0.650 -0.375
F 1.122 -2.676 0.847
H 0.100 2.152 -0.678
H 1.025 1.713 1.599
H 1.518 -0.602 2.256
H 0.088 -2.144 -1.447
H -2.186 1.267 -0.911
H -0.377 0.215 -2.227
H -1.882 0.087 0.455

Bond lengths, start to saddle to product (Å; atoms in order): C7–H14 1.09, 1.88, 2.20; C1–C7 2.52, 2.56, 1.50; C6–H14 2.15, 1.13, 1.08


NC1NCO1 → C=O.N=CN (retro-[2+2] cycloaddition)

11
reactant, positions in Å
N 1.045 1.137 0.667
C 0.174 0.025 0.694
N -1.125 0.237 0.050
C -0.789 -0.886 -0.831
O 0.490 -1.069 -0.206
H 1.366 1.327 -0.273
H 1.841 1.014 1.273
H 0.097 -0.335 1.720
H -1.136 1.127 -0.431
H -0.711 -0.649 -1.894
H -1.430 -1.754 -0.685

11
transition state, 1.12 eV above the reactant
N -1.105 -0.643 -1.285
C -0.213 0.076 -0.634
N -0.432 0.675 0.546
C 0.941 0.349 1.174
O 1.210 -0.879 0.720
H -0.875 -1.021 -2.184
H -1.870 -1.064 -0.788
H 0.665 0.378 -1.183
H -1.178 0.237 1.072
H 1.593 1.158 0.795
H 0.840 0.479 2.263

11
product, -0.19 eV relative to the reactant
N -1.501 -0.669 -1.452
C -0.559 -0.245 -0.552
N -0.718 0.536 0.442
C 1.826 0.490 1.382
O 2.355 -0.284 0.619
H -1.281 -1.470 -2.015
H -2.470 -0.553 -1.220
H 0.444 -0.607 -0.762
H -1.691 0.820 0.548
H 1.812 1.571 1.193
H 1.354 0.153 2.314

Bond lengths, start to saddle to product (Å; atoms in order): C2–O5 1.45, 2.18, 3.14; N3–C4 1.47, 1.55, 2.71


O=C=C(Br)C1=C(F)CCCC1 → O=C1C(Br)=C2CCCCC12F (ring closure (ring of 4))

19
reactant, positions in Å
O 2.104 0.801 -3.666
C 1.220 0.901 -2.923
C 0.183 1.018 -2.114
Br -1.181 2.146 -2.801
C 0.061 0.417 -0.787
C 1.139 0.088 -0.069
F 2.370 0.307 -0.594
C 1.168 -0.536 1.277
C -0.212 -0.472 1.924
C -1.284 -0.857 0.914
C -1.318 0.132 -0.246
H 1.505 -1.573 1.187
H 1.912 -0.016 1.882
H -0.243 -1.126 2.795
H -0.398 0.546 2.275
H -1.073 -1.857 0.530
H -2.264 -0.894 1.390
H -1.783 1.069 0.071
H -1.938 -0.257 -1.056

19
transition state, 1.45 eV above the reactant
O 1.985 -0.295 -2.920
C 1.227 0.349 -2.297
C 0.042 1.021 -2.087
Br -0.898 2.123 -3.286
C -0.194 0.725 -0.737
C 1.078 0.495 -0.170
F 1.987 1.517 -0.120
C 1.264 -0.504 0.932
C -0.031 -0.657 1.737
C -1.241 -0.872 0.830
C -1.477 0.337 -0.080
H 1.546 -1.470 0.504
H 2.084 -0.183 1.571
H 0.067 -1.492 2.432
H -0.188 0.244 2.336
H -1.080 -1.759 0.213
H -2.133 -1.055 1.429
H -1.823 1.181 0.525
H -2.245 0.132 -0.825

19
product, -0.20 eV relative to the reactant
O 2.544 0.542 -2.349
C 1.524 0.638 -1.738
C 0.082 0.873 -2.045
Br -0.865 1.031 -3.634
C -0.293 0.785 -0.751
C 1.100 0.520 -0.242
F 1.600 1.542 0.550
C 1.180 -0.785 0.514
C 0.033 -0.822 1.530
C -1.340 -0.692 0.863
C -1.499 0.631 0.083
H 1.078 -1.609 -0.195
H 2.152 -0.875 0.996
H 0.072 -1.754 2.093
H 0.168 -0.011 2.249
H -1.484 -1.526 0.172
H -2.127 -0.757 1.613
H -1.546 1.461 0.793
H -2.410 0.643 -0.513

Changing bonds at start, saddle and product (Å; atoms numbered as listed): C2–C6 2.97, 2.14, 1.56